[3,3] sigmatropic shift: 12 computed examples (gas phase, electronic energies; closed-shell steps only; ±0.7 kcal/mol)

(reaction energy, barrier; kcal/mol)
NC1=NOC=NCC1 | C=NC1ON1C(=C)N | 34.4 | 49.9
C=C=CC(=C=S)CC | C#CCSC#CCC | 19.7 | 41.2
CCC(=S)N(O)C1C=CC1 | CC/C(=N\O)SC1C=CC1 | 1.8 | 41.8
CC1=C(Cl)CN(C)C(=O)C1 | C=C(Cl)C1(C)C/C(=N/C)O1 | 36.0 | 78.8
C=C=C1CC=C(F)SC1 | C=C1CC(C(F)=S)C1=C | 2.2 | 45.6
C#CC(C)(F)C(=C=O)C(=O)F | CC(F)=C=COC(F)=C=C=O | 39.3 | 55.7
CC1C=CCOC(=N)C1 | C=C1NC(/C=C\C)CO1 | 12.8 | 54.8
C=C1CCOC(C)(C=S)O1 | C/C1=C\SCC(=O)CCO1 | -1.8 | 35.0
CC1=C(N)CC2=CCC1(C)C2 | C=C[C@]12CC(C)=C(C)[C@@]1(N)C2 | -8.5 | 33.5
CC1C=CCOC(=N)C1 | C=C[C@H]1NC(=O)C[C@H]1C | -20.4 | 47.7
C=CC(C)(C)N=C=N | CC(C)=CCNC#N | -3.3 | 31.6
CC#CC(C)(N)N(O)C=O | CC(N)=C=C(C)O/C=N\O | 11.7 | 30.6